Calculated barriers (gas phase, no zero-point energy)

C[C@@H]1C[C@@H](C)N1O
1. C/C=N/O.C=CC; barrier 212 ± 9 kJ/mol
2. CC1=NC(C)C1.O; barrier 260 ± 2 kJ/mol
3. C/C=C/C(C)NO; barrier 271 ± 2 kJ/mol
4. C[C@@H]1C[C@H](O)N1C; barrier 383 ± 2 kJ/mol